Isomers, calculated energies in kJ/mol (gas phase, electronic energies; best shapes found)

| isomer | energy |
|---|---|
| C=CC(=N)CC(=S)C=N | 0 |
| C=C=C(N)CC(=S)C=N | 71 ± 3 |
| C=C=C1CC(=S)CNN1 | 134 ± 3 |
| C=C=C1CC([S-])CN=[NH+]1 | 267 ± 9 |
| C=C=C1CC([S-])=CN[NH2+]1 | 309 ± 3 |

---

| isomer | energy |
|---|---|
| BN=CC | 0 |
| [BH3-][N+]#CC | 73 ± 1 |
| CC1=[NH+][BH2-]1 | 121 ± 1 |

---

| isomer | energy |
|---|---|
| CC/C(C)=C\C=C(C)C | 0 |
| C=C(CC)CC=C(C)C | 22 ± 2 |
| CC[C@H]1C[C@H]1C=C(C)C | 49 ± 2 |

---

| isomer | energy |
|---|---|
| C[C@H]1COC[C@]1(O)CF | 0 |
| C=C(C)C(O)(CO)CF | 29 ± 3 |
| CC1(C)OCC1(O)CF | 49 ± 3 |

---

| isomer | energy |
|---|---|
| O[C@]12CCC(=S)[C@H]1O2 | 0 |
| CCC(=S)C1OC1=O | 29 ± 2 |
| C/C=C(\S)C1OC1=O | 35 ± 2 |
| CCC1=[S+]C1C(=O)[O-] | 103 ± 2 |
| CC/C([S-])=C\OC#[O+] | 170 ± 9 |

---

| isomer | energy |
|---|---|
| C[C@H]1CN=C[C@H](C=O)[Si@@]1(O)S | 0 |
| C[C@H]1C=NC=C(CO)[Si@@]1(O)S | 28 ± 3 |
| C[C@H]1CN=C[C@@]2(CO2)[Si@@]1(O)S | 107 ± 3 |

---

| isomer | energy |
|---|---|
| C[C@@]12S[C@@H]1[C@H](Br)C[C@H]2Cl | 0 |
| C=C1[C@H](S)[C@H](Br)C[C@H]1Cl | 39 ± 3 |
| C=C(C=S)C(Cl)CCBr | 91 ± 3 |
| C=C[C@H](Cl)C[C@@H](Br)C=S | 111 ± 3 |

---

| isomer | energy |
|---|---|
| C=NC(C)CSC(=O)O | 0 |
| CC1CSC(=O)CN1O | 129 ± 3 |
| CC(CS)N1CC(=O)O1 | 171 ± 3 |
| CC1CSC(O)=CN1O | 194 ± 3 |
| CCCSC(=O)CN=O | 211 ± 3 |
| CC(C=S)N(O)CC=O | 253 ± 3 |
| CC(CS)N(O)C=C=O | 277 ± 3 |

---

| isomer | energy |
|---|---|
| CC#CCC(C)([O-])OC | 0 |
| COC1(C)C[C-]=C(C)O1 | 29 ± 2 |
| [CH2-]C#CCC(C)(O)OC | 55 ± 2 |
| C[C-]=C=CC(C)(O)OC | 71 ± 2 |
| [CH2-]C(O)(CC#CC)OC | 145 ± 2 |

---

| isomer | energy |
|---|---|
| C/C=C1\CC(NCN)CS1 | 0 |
| CC1=CCC(CS)NCN1 | 7 ± 3 |
| C/C=C1\CC(CS)N1CN | 83 ± 3 |
| CC#CCC(CS)NCN | 127 ± 3 |